Lowest calculated barriers found (gas phase, electronic energies; reactants and products apart; closed-shell steps only)

Reactions of O=C1CNC1Cl.O=CSN=C=S
- OC(OC1=C(Cl)NC1)SN=C=S: energy change 13 ± 1 kcal/mol, barrier 43 ± 1 kcal/mol
- O=CS/N=C(/S)OC1=CNC1Cl: energy change 15 ± 1 kcal/mol, barrier 51 ± 1 kcal/mol

Reactions of O=CC12CCNN1C2
- O/C=C1\CCN=NC1: energy change -5 ± 1 kcal/mol, barrier 42 ± 1 kcal/mol
- [CH]N1NCCC1C=O: energy change 28 ± 1 kcal/mol, barrier 73 ± 1 kcal/mol
- [O-]/C=C1/CCN=[NH+]C1: energy change 23 ± 2 kcal/mol, barrier 74 ± 1 kcal/mol

Reactions of FCC1CC(F)=CN1
- FCC1=[NH+][CH-]C(F)C1: energy change 23 ± 1 kcal/mol, barrier 58 ± 1 kcal/mol
- C=C(F)[CH-]/[NH+]=C\CF: energy change 31 ± 1 kcal/mol, barrier 67 ± 2 kcal/mol

Reactions of C=C(C)C(C)(C(C)=O)N(C)O
- C=C(C)C(C)(C(C)=O)[NH+](C)[O-]: energy change 16 ± 1 kcal/mol, barrier 46 ± 1 kcal/mol
- C=NC(C)(C(=C)C)C(C)=O.O: energy change -21 ± 1 kcal/mol, barrier 62 ± 1 kcal/mol
- CC(=O)[C@]1(C)[C@@H](C)CCN1O: energy change -18 ± 1 kcal/mol, barrier 111 ± 1 kcal/mol

Reactions of CO/C(C)=C(\CCO)OC
- COC(C)(CCO)C(C)=O: energy change -24 ± 1 kcal/mol, barrier 75 ± 1 kcal/mol
- C=C=C(CCO)OC.CO: energy change 29 ± 1 kcal/mol, barrier 86 ± 1 kcal/mol
- C=O.CO/C(C)=C(\C)OC: energy change 20 ± 1 kcal/mol, barrier 93 ± 1 kcal/mol

Reactions of CN(C)OC1COC1=O
- C=CON(C)C.O=C=O: energy change -16 ± 1 kcal/mol, barrier 47 ± 1 kcal/mol
- C[NH+](C)OC1=C([O-])OC1: energy change 52 ± 1 kcal/mol, barrier 54 ± 1 kcal/mol
- C=NC.O=C1OCC1O: energy change -13 ± 1 kcal/mol, barrier 57 ± 1 kcal/mol
- CN(C)OCC=O.[C-]#[O+]: energy change 10 ± 1 kcal/mol, barrier 68 ± 1 kcal/mol
- CN(C)OC(=C=O)CO: energy change 21 ± 1 kcal/mol, barrier 82 ± 1 kcal/mol

Reactions of C=C(S)COC(O)O
- C=C(S)CO.O=CO: energy change 2 ± 1 kcal/mol, barrier 40 ± 1 kcal/mol
- C=C(S)COC=O.O: energy change 0 ± 1 kcal/mol, barrier 43 ± 1 kcal/mol
- C=C(C)S.O=C(O)O: energy change -19 ± 1 kcal/mol, barrier 52 ± 1 kcal/mol
- CC(=S)COC(O)O: energy change -4 ± 1 kcal/mol, barrier 57 ± 1 kcal/mol

Reactions of BCC1(CC)CSNN1
- C=S.CCC1([NH+]=N)[BH2-]C1: energy change 41 ± 1 kcal/mol, barrier 40 ± 1 kcal/mol
- BCC1=NNSC1.CC: energy change 12 ± 1 kcal/mol, barrier 105 ± 1 kcal/mol

Reactions of C[C@]1(N)C[C@@]2(N[C@H]2O)[SiH2]1
- CC1(N)C[C-](/[NH+]=C/O)[SiH2]1: energy change 20 ± 1 kcal/mol, barrier 38 ± 1 kcal/mol
- C[C@]1(N)C[C@](N)(C=O)[SiH2]1: energy change -22 ± 1 kcal/mol, barrier 42 ± 1 kcal/mol
- CC1(N)C[C-](/[NH+]=C\O)[SiH2]1: energy change 18 ± 1 kcal/mol, barrier 51 ± 1 kcal/mol
- C[C@]1(N)CC(=N)[C@@H](O)[SiH2]1: energy change -32 ± 1 kcal/mol, barrier 51 ± 2 kcal/mol
- C[C@]1([NH3+])C[C@@]2(N[C@H]2O)[SiH-]1: energy change 36 ± 1 kcal/mol, barrier 55 ± 1 kcal/mol
- C[C@]1(N)C[C@H](/N=C/O)[SiH2]1: energy change -20 ± 1 kcal/mol, barrier 56 ± 1 kcal/mol
- C[C@]1(N)C[C@]2(C=N2)[SiH2]1.O: energy change 24 ± 1 kcal/mol, barrier 66 ± 1 kcal/mol
- C[C@]1(N)C[C@H]2[C@H](O)N[Si@H]21: energy change -35 ± 1 kcal/mol, barrier 76 ± 2 kcal/mol
- CC(C)(N)[SiH2]C1=NC1O: energy change -6 ± 1 kcal/mol, barrier 90 ± 1 kcal/mol

Reactions of C=C1OC2CN12.OOC1(O)CN1
- C[C@]1(O[C@@]2(OO)CN2)O[C@@H]2CN21: energy change -24 ± 1 kcal/mol, barrier 39 ± 1 kcal/mol

Reactions of C#C/C=C\S.C=C(Cl)C(=O)F
- [O-]/C(F)=C(/Cl)CC=C=CC=[SH+]: energy change 16 ± 2 kcal/mol, barrier 20 ± 1 kcal/mol
- C#C[C@H](C=S)[C@@](C)(Cl)C(=O)F: energy change -18 ± 1 kcal/mol, barrier 26 ± 1 kcal/mol
- C#C[C@H](C=S)[C@](C)(Cl)C(=O)F: energy change -17 ± 1 kcal/mol, barrier 26 ± 1 kcal/mol

Reactions of CNCC1=NC(C)N(C)C1
- C.CNCc1cn(C)cn1: energy change -6 ± 1 kcal/mol, barrier 67 ± 1 kcal/mol
- C=NCC(CNC)/N=C/C: energy change 14 ± 1 kcal/mol, barrier 73 ± 2 kcal/mol
- CC(/N=C1/CN1C)N(C)C: energy change 39 ± 1 kcal/mol, barrier 106 ± 1 kcal/mol